Addition, calculated (gas phase, electronic energies; relative to separate molecules; closed-shell steps only)

(barrier, reaction energy; kcal/mol)
B1C=N1.C/C=C(\O)P | CC(C(O)=P)N1BC1 | 26.4 ± 0.6 | -23.5 ± 0.6
C=COSO.SC1=COPC1 | C[C@H](OSO)[C@H]1OPCC1=S | 16.0 ± 0.8 | -31.0 ± 0.8
C=CNCS.CP(C)OC=N | CP(C)OC(N)C/C=N/CS | 33.2 ± 0.8 | -15.2 ± 0.8
CC1=NNC1C.ClC1COC=N1 | CC1=C(C)N([C@H]2N[C@H](Cl)CO2)N1 | 39.5 ± 0.8 | -5.5 ± 0.8
C=C(F)C(=C)Br.CCS/C=C\F | C/C(Br)=C(/F)CCCS/C=C\F | 57.8 ± 2.2 | -23.1 ± 0.8
CC(N)CC#N.FC1C/C1=C/Cl | C[C@H](N)C=C=N[C@@H](Cl)[C@H]1C[C@@H]1F | 36.7 ± 0.9 | -5.0 ± 0.8
C=C(F)C(=S)Cl.CN(N)CC=O | C/C(F)=C(/Cl)SC(=O)CN(C)N | 30.3 ± 0.9 | -30.7 ± 0.9
C#CCCCl.O=C1CC(=O)S1 | O=C1CC(O)(C=C=CCCl)S1 | 36.2 ± 0.8 | -8.9 ± 0.8
CC(=O)C(O)O.CC(N)CNS | C[C@H](N)CNS[C@](C)(O)C(O)O | 31.5 ± 0.8 | -15.0 ± 0.8
C=CP(C)C.FC1CNC1=S | CP(C)CCN1CC(F)C1=S | 59.4 ± 0.8 | -25.7 ± 0.8
CC(N)Cl.N#COC(=N)F | CC(Cl)NC(=N)OC(=N)F | 35.9 ± 0.7 | -31.4 ± 0.7
CC#CC1C=C1.CC1C=CC1=S | C=C=C(C1C=C1)[C@H]1C[C@H](C)C1=S | 29.0 ± 0.9 | -25.6 ± 0.8
C#CC(=N)F.CCOC(C)F | CCOC(C)(F)C=C=C(N)F | 71.3 ± 0.8 | -16.0 ± 0.8
C/N=C/N1CO1.FC1C=N1 | CN[C@H]([C@@H]1N=C1F)N1CO1 | 37.9 ± 0.7 | -15.9 ± 0.7
CNC=C=CBr.ClC1(Cl)C2CN21 | CN[C@H](/C=C/Br)[C@@]12CN1C2(Cl)Cl | 47.0 ± 0.9 | -36.0 ± 0.8